Computed activation energies (gas phase, no zero-point energy; closed-shell steps only; ±0.4 kcal/mol)

reactant: C/C(=[CH:1]/Cc1ccccc1)[OH:2]
product: CC([CH2:1]Cc1ccccc1)=[O:2]
bonds: broken O2–H3; formed C1–H3
barrier: 58.1 kcal/mol

reactant: C(/Cc1ccccc1)=[C:1](/[OH:2])[CH3:3]
product: C(Cc1ccccc1)=[C:1]=[O:2].[CH4:3]
bonds: broken C1–C3, O2–H4; formed C3–H4
barrier: 90.6 kcal/mol